Calculated reactions, lowest barriers found (electronic energies, gas phase; relative to separate molecules; from a machine-learned potential)

**C=C(N)C(=O)O.N=C=C=O**
1. C=C(N)C(=O)OC([O-])=C=[NH2+]; activation energy -7 ± 3 kJ/mol   ΔE -88 ± 3 kJ/mol  (addition)
2. N=C1C(=O)CC1(N)C(=O)O; activation energy -7 ± 3 kJ/mol   ΔE -195 ± 3 kJ/mol  ([2+2] cycloaddition)
3. N#CC(=O)CC(N)C(=O)O; activation energy 19 ± 3 kJ/mol   ΔE -256 ± 3 kJ/mol  (addition)
4. [NH2+]=C(CNC#C[O-])C(=O)O; activation energy 76 ± 9 kJ/mol   ΔE -19 ± 9 kJ/mol  (addition)

* * *

**C/C(C=N)=N/S.N/C=C\CF**
1. C[C@](C=N)(NS)[C@@H](C=N)CF; activation energy 112 ± 3 kJ/mol   ΔE -59 ± 3 kJ/mol  (addition)
2. CC(=C=N)N(S)C(N)CCF; activation energy 195 ± 3 kJ/mol   ΔE -1 ± 3 kJ/mol  (addition)